Isomers by computed energy, kcal/mol (gas phase, no zero-point energy; best shapes found; from a machine-learned potential)

isomer,energy
Cc1cc(C=O)[nH]n1,0
Cc1cc(C=O)n[nH]1,0
CC1=C/C(=C/O)N=N1,24 ± 1
CC1=CC(C=O)N=N1,33 ± 1
C=C1C=C(C=O)NN1,35 ± 1

isomer,energy
CCC(=O)C1CNO1,0
C/C=C(\O)C1CNO1,7 ± 1
CC/C(O)=C1/CNO1,12 ± 1

isomer,energy
C[C@@H]1C=CO[C@](C)(Cl)[C@H]1O,0
C=C(Cl)[C@@H](O)[C@H](C)CC=O,11 ± 1
C[C@H](Cl)O/C=C\[C@@H](C)C=O,14 ± 1
CC/C=C\OC(C)(Cl)C=O,17 ± 1

isomer,energy
C/C=C(\S)C(C)=O,0
C/C=C(/S)C(C)=O,6 ± 1
C=C(O)C(=S)CC,7 ± 1
C=C(O)/C(S)=C/C,14 ± 1
CCC1(S)CC1=O,31 ± 1
C=C1OC1(S)CC,37 ± 1

isomer,energy
C[C@@]12SC=C[C@@H]1C21CC1,0
CC1(C2=CC2)C=CCS1,15 ± 1
C[C@@]12SCC[C@@H]1C21C=C1,30 ± 1
C=C(/C=C\CS)C1=CC1,32 ± 1
CC(/C=C\CS)=C1C=C1,37 ± 1

isomer,energy
Fc1ccc(-c2ccn[nH]2)cc1,0
N=C=CC(=N)c1ccc(F)cc1,25 ± 1
FC1=CC/C(=C2/C=CN=N2)C=C1,50 ± 1

isomer,energy
C[C@@]1(O)COC[C@H]1Br,0
C=C(CO)C(Br)CO,13 ± 1
C[C@@]1(CO)OC[C@H]1Br,15 ± 1

isomer,energy
O=C1CN=C(F)C1=S,0
O=C1C=N[C@@]2(F)S[C@@H]12,7 ± 1
OC1=CN=C(F)C1=S,9 ± 1
O=C1C=[NH+]C(F)=C1[S-],25 ± 2
C=N/C(F)=C1/SC1=O,29 ± 1
[O-]C1C=[N+]=C(F)C1=S,68 ± 2

isomer,energy
N#CC(C#N)=CC=S,0
N#CC(=C=N)C=C=S,25 ± 1
N#CC1=C=[NH+]C([S-])=C1,26 ± 1
N#CC(C#N)=C[C]S,43 ± 1
N=C1N=C=C1C=C=S,96 ± 1

isomer,energy
CP(C)c1ccn[nH]1,0
CP(C)c1cc[nH]n1,1 ± 1
CP(C)C(=N)C=C=N,27 ± 1
CP(C)C1C=CN=N1,28 ± 1
CP1CC12C=CNN2,45 ± 1
CP(C)C(=N)C1C=N1,47 ± 1